Computed reactions, easiest found (gas phase, electronic energies; products apart; closed-shell steps only; ±0.04 eV)

Reactant: CC(=O)C/C=C\C=N/C(F)(F)F
Product: CC(=O)[C@H]1C[C@@H]1/C=N\C(F)(F)F
Barrier: 2.75 eV
Reaction energy: 0.09 eV

Reactant: CC(=O)C/C=C\C=N/C(F)(F)F
Product: CC(=O)CC=C=CN=C(F)F.F
Barrier: 3.08 eV
Reaction energy: 1.53 eV

Reactant: CC(=O)C/C=C\C=N/C(F)(F)F
Product: C=CC=C=NC(F)(F)F.CC=O
Barrier: 3.09 eV
Reaction energy: 1.52 eV

Reactant: CC(=O)C/C=C\C=N/C(F)(F)F
Product: C[C@H]1C[C@H](C=C=NC(F)(F)F)O1
Barrier: 3.31 eV
Reaction energy: 1.31 eV

Reactant: CC(=O)C/C=C\C=N/C(F)(F)F
Product: CC1(O)CC=C/C1=N\C(F)(F)F
Barrier: 3.34 eV
Reaction energy: -0.62 eV

Reactant: C#C/N=C\C=C
Product: C1=CCC=CN=1
Barrier: 1.55 eV
Reaction energy: 0.23 eV

Reactant: C#C/N=C\C=C
Product: C=C=CN=C=C
Barrier: 2.49 eV
Reaction energy: 0.28 eV